Loss of ethylene, calculated reaction energy and barrier (electronic energies, gas phase; products apart; closed-shell steps only)

(reaction energy, barrier; kcal/mol)
CCSC(=N)SC(Cl)CC → C=C.CCC(Cl)SC(N)=S: 14.8 ± 0.7, 44.6 ± 0.7
CCN/C(=N\C)OCC → C=C.CCNC(=O)NC: -1.8 ± 0.6, 45.7 ± 0.6
C=C/C(C)=C/OCC → C=C.C=CC(C)C=O: 15.9 ± 0.3, 49.8 ± 0.3
CCN(N)C(OC)=C1CC1 → C=C.CO/C(=N/N)C1CC1: -3.1 ± 0.7, 51.8 ± 0.7
C=C=C(CF)N(C)CC → C=C.C=C/C(CF)=N\C: 5.4 ± 0.6, 54.8 ± 0.6
C#CC(CC)C(=C)O → C=C.C=C=CC(=C)O: 22.4 ± 0.4, 55.9 ± 0.3
CCC1(C=N)CCCO1 → C=C.N/C=C1/CCCO1: 28.8 ± 0.6, 62.7 ± 0.6
CCC(CC)/C(F)=C/Br → C=C.CC/C=C(/F)CBr: 26.1 ± 0.6, 62.7 ± 0.6
CCC1SCC(=O)/C1=C\N → C=C.NCC1=CSCC1=O: 33.2 ± 0.7, 67.5 ± 0.7
CCN(CC)C(C)(N)CC → C=C.CCNC(C)(N)CC: 16.8 ± 0.7, 68.9 ± 0.7
CCCOC(CF)COCC → C=C.CCCOC(CO)CF: 17.4 ± 0.8, 74.3 ± 0.8
CCC1(C=N)CCCO1 → C=C.CCCC(=O)C=N: 24.5 ± 0.6, 99.2 ± 0.6